Isomers by computed energy, kcal/mol (gas phase, electronic energies; best shapes found; from a machine-learned potential, ±0.5 kcal/mol)

| isomer | energy |
|---|---|
| CBN(C=O)CF | 0.0 |
| CN(BCF)C=O | 8.2 |
| O=C[N+]1(CF)[BH2-]C1 | 45.2 |